Calculated reactions (electronic energies, gas phase; relative to separate molecules; closed-shell steps only; ±0.8 kcal/mol)

C[C@H]1CCC[C@:1]([OH:2])([F:3])[C@H](C)C1 → C[C@H]1CCC[C:1](=[O:2])[C@H](C)C1.[FH:3] (loss of hydrogen fluoride): broken C1–F3, O2–H4; formed F3–H4; Ea = 40.4 kcal/mol

C[C@H]1[C@@](O)(F)CC[CH2:2][C@H:1](C)[CH2:3]1 → C[C@@H]([C@@](O)(F)CC[CH3:2])/[CH:3]=[CH:1]/C (rearrangement): broken C1–C2, C3–H4; formed C2–H4; Ea = 114.8 kcal/mol

CO/[CH:1]=[C:2](\SC)C(C)C[OH:3] → CO[C@H:1]1[C@H:2](SC)[C@@H](C)C[O:3]1 (rearrangement): broken O3–H4; formed C1–O3, C2–H4; Ea = 61.9 kcal/mol

CO/C=C(\SC)[CH:1](C)[CH2:2][OH:3] → CO/C=C(\SC)[CH2:1]C.[CH2:2]=[O:3] (loss of formaldehyde): broken C1–C2, O3–H4; formed C1–H4; Ea = 92.1 kcal/mol

CO[NH:4]/C=[CH:3]/C.FC1C[N:2]=[CH:1]1 → CO/[N:4]=C\[C@H:3](C)[C@H:1]1[C@H](F)C[NH:2]1 (addition): broken N4–H5; formed C1–C3, N2–H5; Ea = 18.1 kcal/mol